Easiest reactions found, calculated (gas phase, no zero-point energy; products apart; closed-shell steps only; ±2 kJ/mol)

{
 "reactant": "N[C@]12N=C[C@@H](O)[C@H]1O2",
 "reactions_kj_mol": [
  {
   "product": "N/C(C=O)=N/C=C/O",
   "barrier": 83,
   "reaction_energy": -40
  },
  {
   "product": "NC1=N[C@H]2[C@@H](O)[C@H]2O1",
   "barrier": 192,
   "reaction_energy": -33,
   "type": "[1,3] shift of a group"
  },
  {
   "product": "N=C1N=C[C@@H](O)[C@H]1O",
   "barrier": 222,
   "reaction_energy": -70
  },
  {
   "product": "N=C1N=CC(O)CO1",
   "barrier": 341,
   "reaction_energy": -48
  }
 ]
}

{
 "reactant": "CC(C)(C)CC[N+](=O)[O-]",
 "reactions_kj_mol": [
  {
   "product": "C=CC(C)(C)C.O=NO",
   "barrier": 214,
   "reaction_energy": 81
  },
  {
   "product": "CC(C)(C)C/C=[N+](\\[O-])O",
   "barrier": 273,
   "reaction_energy": 46,
   "type": "[1,3] hydrogen shift"
  },
  {
   "product": "CC(C)(C)CCON=O",
   "barrier": 275,
   "reaction_energy": 13,
   "type": "[1,2] shift of a group"
  }
 ]
}

{
 "reactant": "CN(C)C(C)(F)S",
 "reactions_kj_mol": [
  {
   "product": "C[NH+](C)C(C)(F)[S-]",
   "barrier": 115,
   "reaction_energy": 59,
   "type": "[1,3] hydrogen shift"
  },
  {
   "product": "C=C(F)N(C)C.S",
   "barrier": 167,
   "reaction_energy": 83,
   "type": "loss of hydrogen sulfide"
  }
 ]
}

{
 "reactant": "CC=C1CC(S)C1",
 "reactions_kj_mol": [
  {
   "product": "C=C(CC)CC=S",
   "barrier": 176,
   "reaction_energy": -20
  },
  {
   "product": "C/C=C(/C)CC=S",
   "barrier": 280,
   "reaction_energy": -25
  },
  {
   "product": "C[C@H]1[C@@H]2C[C@H](S)[C@H]12",
   "barrier": 320,
   "reaction_energy": 33
  }
 ]
}

{
 "reactant": "C=CN(C=S)C(=O)Br",
 "reactions_kj_mol": [
  {
   "product": "O=C(Br)/N=C/CC=S",
   "barrier": 225,
   "reaction_energy": 19,
   "type": "[1,3] shift of a group"
  },
  {
   "product": "O=C(Br)C/C=N/C=S",
   "barrier": 233,
   "reaction_energy": 11,
   "type": "[1,3] shift of a group"
  },
  {
   "product": "C#C.O=C(Br)/N=C/S",
   "barrier": 267,
   "reaction_energy": 178,
   "type": "loss of acetylene"
  }
 ]
}

{
 "reactant": "CCC(C)(F)C(=O)Cl",
 "reactions_kj_mol": [
  {
   "product": "C=C(CC)C(=O)Cl.F",
   "barrier": 263,
   "reaction_energy": 54,
   "type": "loss of hydrogen fluoride"
  },
  {
   "product": "C/C=C(/C)C(=O)Cl.F",
   "barrier": 275,
   "reaction_energy": 52,
   "type": "loss of hydrogen fluoride"
  },
  {
   "product": "C/C(F)=C(\\O)Cl.C=C",
   "barrier": 281,
   "reaction_energy": 207,
   "type": "loss of ethylene"
  },
  {
   "product": "C/C(F)=C(/O)Cl.C=C",
   "barrier": 285,
   "reaction_energy": 200,
   "type": "loss of ethylene"
  },
  {
   "product": "CCC1(F)CC1=O.Cl",
   "barrier": 317,
   "reaction_energy": 222,
   "type": "loss of hydrogen chloride"
  },
  {
   "product": "CC(F)(C=O)CCCl",
   "barrier": 361,
   "reaction_energy": 43
  }
 ]
}